Calculated barriers (electronic energies, gas phase; machine-learned potential, ±3 kJ/mol)

reactant: CNOC(O)(F)SN
product: CNOC(=O)SN.F
barrier: 140 kJ/mol

reactant: CNOC(O)(F)SN
product: CNO.NSC(=O)F
barrier: 199 kJ/mol

reactant: C/C=C(CS)\N=C(\C)N
product: CC/C(CS)=N\C(C)=N
barrier: 161 kJ/mol

reactant: C/C=C(CS)\N=C(\C)N
product: CCC1(/N=C(/C)N)CS1
barrier: 168 kJ/mol

reactant: C/C=C(CS)\N=C(\C)N
product: C=C/C(CS)=N\C(C)N
barrier: 219 kJ/mol